[R]CC(=O)Cl with methylborane: calculated barriers for 8 substituents R (electronic energies, gas phase; reactants and products apart; lowest routes found; from a machine-learned potential, ±0.6 kcal/mol)

R = silyl: BC.O=C(Cl)C[SiH3] → CBCl.O=CC[SiH3]

| R | barrier (kcal/mol) | reaction energy (kcal/mol) |
|---|---|---|
| phenyl | 6.8 | -27.9 |
| allyl | 6.9 | -27.4 |
| trimethylsilyl | 7.1 | -26.6 |
| ethyl | 7.5 | -27.1 |
| silyl | 7.8 | -27.6 |
| 2-furyl | 8.4 | -28.6 |
| formyl | 8.6 | -28.7 |
| carboxy | 8.7 | -29.7 |